Calculated relative energies of isomers, kJ/mol (electronic energies, gas phase; best shapes found; ±1.8 kJ/mol)

| isomer | energy |
|---|---|
| C[C@H]1CCC[C@@H]2COC[C@]21C | 0 |
| C=C1CCC[C@H](C)[C@]1(C)CO | 16 |
| C=CCCC/C(C)=C(\C)CO | 110 |
| C=CC(C)(CO)C(=C)CCC | 119 |
| C[C@H]1CCC[C@]2(C)OC[C@@]12C | 124 |
| C#C[C@@](C)(CO)[C@@H](C)CCC | 161 |